Calculated reactions (gas phase, no zero-point energy; closed-shell steps only)

reaction, barrier (eV)
O=C(O)/C=C\C1CC1 >> OC(O)=CC=C1CC1  2.05 ± 0.01
O=C(O)/C=C\C1CC1 >> CC/C=C/C1OC1=O  2.56 ± 0.01
O=C(O)/C=C\C1CC1 >> C=CC1CC1.O=C=O  2.94 ± 0.01
O=C(O)/C=C\C1CC1 >> O.O=C=CC=C1CC1  3.14 ± 0.01
O=C(O)/C=C\C1CC1 >> O.O=C=C=CC1CC1  3.66 ± 0.01
C#COC1CON1 >> C1=NOC1.C=C=O  0.72 ± 0.02
C#COC1CON1 >> C1=CON1.C=C=O  1.29 ± 0.02
C#COC1CON1 >> C#COC=N.C=O  1.66 ± 0.09
C#COC1CON1 >> C#CO.C1=NOC1  1.81 ± 0.02
N=C1/C(=N/C=O)OC1Cl >> N=C(C=O)/C(Cl)=N/C=O  1.86 ± 0.03
N=C1/C(=N/C=O)OC1Cl >> N#C/C(=N/C=O)OCCl  3.67 ± 0.03
CNC1=C([SiH3])C(C)CC1(C)C >> C.CNC1=C(C)CC(C)=C1[SiH3]  3.41 ± 0.03
C=C/C(=N\C)NC >> C=N/C(=C\C)NC  1.70 ± 0.02
C=C/C(=N\C)NC >> CNC1=CCN1C  2.60 ± 0.02
C/N=C(\CC(=O)Br)OC >> Br.C/N=C(\C=C=O)OC  1.80 ± 0.03
C/N=C(\CC(=O)Br)OC >> C=NC(=C)OC.O=CBr  2.61 ± 0.03
C/N=C(\CC(=O)Br)OC >> C/N=C(\C=C(/O)Br)OC  3.19 ± 0.03
COC(=N)CC(=O)CC(C)C >> CC(C)CC(=O)CC#N.CO  2.83 ± 0.03
COC(=N)CC(=O)CC(C)C >> C.C/C=C/C(=O)CC(=N)OC  4.16 ± 0.03
COC(=N)CC(=O)CC(C)C >> C=CC.COC(=N)CC(C)=O  4.50 ± 0.03
CSCC(N)N=C=N >> CSCC=N.N#CN  1.43 ± 0.02
CSCC(N)N=C=N >> CS/C=C/N.N#CN  1.60 ± 0.02
CSCC(N)N=C=N >> CSC/C=N\C#N.N  1.66 ± 0.02
CSCC(N)N=C=N >> CSCC=N.N=C=N  1.99 ± 0.02
CSCC(N)N=C=N >> CSCC(N)NC#N  2.08 ± 0.02
CSCC(N)N=C=N >> CS/C=C/N=C=N.N  3.12 ± 0.02